Computed reactions, easiest found (electronic energies, gas phase; relative to separate molecules; products in contact; ±0.8 kcal/mol)

Reactant: OC/C(O)=N\O.OC1(Br)CC1
Product: O=C1CC1.OC/C(O)=[NH+]\O.[Br-]
Barrier: 9.0 kcal/mol
Reaction energy: -4.4 kcal/mol